Computed reactions and barriers (electronic energies, gas phase; products apart; closed-shell steps only)

reactant: CC[O:1][C:2](C)([SiH3])[NH2:3]
product: CC[OH:1].C[C:2]([SiH3])=[NH:3]
bonds: broken O1–C2, N3–H4; formed O1–H4
barrier: 51.2 ± 0.5 kcal/mol
reaction energy: +12.7 ± 0.5 kcal/mol

reactant: CC[O:1][C:2](C)(N)[SiH3:3]
product: CC[OH:1].C[C:2](N)=[SiH2:3]
bonds: broken O1–C2, Si3–H4; formed O1–H4
barrier: 58.0 ± 0.5 kcal/mol
reaction energy: +31.9 ± 0.5 kcal/mol

reactant: CCOC(C)([NH2:1])[SiH3:2]
product: CCOC1(C)[NH:1][SiH2:2]1.[H:3][H:4]
bonds: broken N1–H3, Si2–H4; formed N1–Si2, H3–H4
barrier: 78.7 ± 0.5 kcal/mol
reaction energy: +33.9 ± 0.5 kcal/mol

reactant: CCO[C:1]([SiH3])([CH3:2])[NH2:3]
product: CCO[C:1]([SiH3])=[NH:3].[CH4:2]
bonds: broken C1–C2, N3–H4; formed C2–H4
barrier: 78.8 ± 2.1 kcal/mol
reaction energy: +3.7 ± 0.5 kcal/mol

* * *

reactant: OCC1=N[CH2:3]C[CH:2]1[NH2:1]
product: OCC1=[CH:2]C[CH:3]=N1.[NH3:1]
bonds: broken N1–C2, C3–H4; formed N1–H4
barrier: 62.3 ± 0.6 kcal/mol
reaction energy: +14.2 ± 0.6 kcal/mol

reactant: NC1CC[N:1]=C1[CH2:2]O
product: NC1CC[NH:1]/C1=[CH:2]/O
bonds: broken C2–H3; formed N1–H3
barrier: 74.6 ± 0.6 kcal/mol
reaction energy: +5.8 ± 0.6 kcal/mol

reactant: OC[C:3]1=[N:2]CCC1[NH2:1]
product: OC[C@@:3]12[C@@H](CC[NH:2]1)[NH:1]2
bonds: broken N1–H4; formed N1–C3, N2–H4
barrier: 76.3 ± 0.6 kcal/mol
reaction energy: +18.6 ± 0.6 kcal/mol

reactant: NC1CCN=[C:1]1[CH2:2][OH:3]
product: NC1CCN=[CH:1]1.[CH2:2]=[O:3]
bonds: broken C1–C2, O3–H4; formed C1–H4
barrier: 101.0 ± 0.6 kcal/mol
reaction energy: +25.6 ± 0.6 kcal/mol

reactant: OCC1=NC[CH2:3][CH:2]1[NH2:1]
product: OC/C(=N/C[CH3:3])[CH:2]=[NH:1]
bonds: broken N1–H4, C2–C3; formed C3–H4
barrier: 101.8 ± 0.6 kcal/mol
reaction energy: +16.3 ± 0.6 kcal/mol

* * *

reactant: CN1[C@](F)(Br)C(=[CH2:1])[C@@:2]1(C)[F:3]
product: CN1C(F)(Br)C([CH2:1][F:3])=[C:2]1C
bonds: broken C2–F3; formed C1–F3
barrier: 58.1 ± 0.7 kcal/mol
reaction energy: +13.0 ± 0.7 kcal/mol